Computed reactions and their energies (electronic energies, gas phase; products apart; from a machine-learned potential, ±0.4 kcal/mol)

reactant: C/C([SiH3])=C/CO
product: CC1=CCO[SiH2]1.[H][H]
reaction energy: -14.5 kcal/mol

reactant: C/C([SiH3])=C/CO
product: C/C=C/CO[SiH3]
reaction energy: -23.0 kcal/mol

reactant: C/C([SiH3])=C/CO
product: C=CC(C)=[SiH2].O
reaction energy: 25.0 kcal/mol

reactant: C/C([SiH3])=C/CO
product: C[C@@H]([SiH3])[C@@H]1CO1
reaction energy: 10.9 kcal/mol

reactant: C/C([SiH3])=C/CO
product: C=C=C(C)[SiH3].O
reaction energy: 18.4 kcal/mol

reactant: C/C([SiH3])=C/CO
product: CC#CCO.[SiH4]
reaction energy: 40.3 kcal/mol